Calculated relative energies of isomers, kJ/mol (gas phase, no zero-point energy; best shapes found; machine-learned potential)

isomer,energy
CC1=NSN=CC1(N)F,0
C[C@@H](N=S)[C@](N)(F)C#N,97 ± 9
C[C@@]12NSN=C[C@]1(F)N2,115 ± 3

isomer,energy
C=C1O[C@@]2(C)CO[C@@H]1O2,0
C=C1COC(C(C)=O)O1,2 ± 2
CC1=COCC(=O)CO1,28 ± 2
C=C1COC(C(=C)O)O1,40 ± 2
C=C1CO/C(=C(/C)O)O1,43 ± 2
C[C@@H]1OCC2=CO[C@@H]1O2,170 ± 2

isomer,energy
C=NCC1=CC(C)CS1,0
C=NCC(=S)C=C(C)C,54 ± 3
C=NC[C@@H]1S[C@H]1C(=C)C,62 ± 3
C=NC/C(S)=C/C(=C)C,66 ± 3
C=NCC(C)(C)C=C=S,75 ± 3
C=[N+]1CC([S-])=CC1(C)C,113 ± 3
CC1(C)C=C2CN1CS2,199 ± 3

isomer,energy
CNC(=O)NN,0
NCC(=O)NN,20 ± 2
NC/C(O)=N/N,58 ± 2
NNC1(O)CN1,172 ± 2
[CH2-]/[NH+]=C(/O)NN,299 ± 2